Lowest calculated barriers found (gas phase, no zero-point energy; reactants and products apart; machine-learned potential)

reaction, barrier, reaction energy (kcal/mol)
C=C(C)[C@H]1S[C@@H]1CC -> CCC1C=C(C)CS1 | 48.8 ± 2.1 | -15.5 ± 0.6
C=C(C)[C@H]1S[C@@H]1CC -> C=C(C)[CH-]/[S+]=C\CC | 58.2 ± 0.6 | +35.1 ± 0.6
C=C(C)[C@H]1S[C@@H]1CC -> CCC(=S)C=C(C)C | 58.6 ± 2.1 | -2.3 ± 0.6
C=C(C)[C@H]1S[C@@H]1CC -> C=C(C)/C(S)=C/CC | 59.8 ± 2.1 | +1.7 ± 0.6
C=C(C)[C@H]1S[C@@H]1CC -> C=C(C)C(S)/C=C/C | 61.4 ± 0.6 | +5.6 ± 0.6
C=C(C)[C@H]1S[C@@H]1CC -> C=C(C)C1[SH+][C-]1CC | 70.9 ± 0.6 | +60.3 ± 0.6
C#[N+][O-].N=C=NCCc1ccccc1 -> N=c1oncn1CCc1ccccc1 | 22.4 ± 1.0 | -58.3 ± 1.0
C#[N+][O-].N=C=NCCc1ccccc1 -> N=C(C=[N+]=O)[N-]CCc1ccccc1 | 35.1 ± 1.1 | +19.9 ± 2.2
C1=CCC=C1.N=C=NCF -> N=C(/N=C\F)C1CC=CC1 | 30.0 ± 0.7 | -21.8 ± 0.7
C1=CCC=C1.N=C=NCF -> N=C1[C@H]2C=C[C@H](C2)N1CF | 30.4 ± 0.7 | -21.8 ± 0.7
C1=CCC=C1.N=C=NCF -> N=C(/N=C/F)C1C=CCC1 | 37.7 ± 0.7 | -23.9 ± 0.7
C1=CCC=C1.N=C=NCF -> FCN=C=NC1C=CCC1 | 42.1 ± 0.7 | -13.9 ± 0.7
C1=CCC=C1.N=C=NCF -> N=C=N[C@H](F)[C@@H]1C=CCC1 | 53.1 ± 2.2 | -24.0 ± 0.7
Br.O=C1C=C(C(F)F)C(=O)N1 -> O=C1NC(O)(Br)C=C1C(F)F | 15.8 ± 0.8 | +1.9 ± 0.8
Br.O=C1C=C(C(F)F)C(=O)N1 -> O=C1CC(Br)(C(F)F)C(=O)N1 | 42.2 ± 0.8 | -20.4 ± 0.8
Br.O=C1C=C(C(F)F)C(=O)N1 -> O=C1NC(=O)[C@H](C(F)F)[C@H]1Br | 42.6 ± 0.8 | -19.9 ± 0.8
C#CC1=CC(=O)NC1=O.C=CC=C -> O=C1C=C(C2=CCC=CC2)C(=O)N1 | 19.2 ± 0.9 | -64.4 ± 0.9
C#CC1=CC(=O)NC1=O.C=CC=C -> C=C[C@H]1CC=C=C2C(=O)NC(=O)[C@@H]21 | 25.6 ± 0.9 | -14.8 ± 0.9
C#CC1=CC(=O)NC1=O.C=CC=C -> C#CC1=CC(O)(CC=C=C)NC1=O | 51.0 ± 0.9 | +7.9 ± 0.9
C#CC1=CC(=O)NC1=O.C=CC=C -> C#CC1=CC(=O)N=C1O.C=CC=C | 58.8 ± 0.9 | +19.3 ± 0.9
C=CN(C)C.O=C1C=C(OC(F)(F)F)C(=O)N1 -> CC(N(C)C)N1C(=O)C=C(OC(F)(F)F)C1=O | 17.3 ± 1.2 | -18.8 ± 1.2
C=CN(C)C.O=C1C=C(OC(F)(F)F)C(=O)N1 -> CN(C)[C@H]1COC2=C(OC(F)(F)F)[C@@H]1C(=O)N2 | 64.0 ± 1.2 | +53.5 ± 1.2
C=CC=C.O=C1C=C(O)C(=O)N1 -> O=C1NC(=O)[C@]2(O)CC=CC[C@H]12 | 21.9 ± 0.8 | -37.6 ± 0.8
C=CC=C.O=C1C=C(O)C(=O)N1 -> C=C[C@H](C)[C@H]1C(=O)NC(=O)C1=O | 29.5 ± 0.8 | -22.3 ± 0.8
C=CC=C.O=C1C=C(O)C(=O)N1 -> C=CCCC1C(=O)NC(=O)C1=O | 34.8 ± 0.8 | -20.3 ± 0.8
C=CC=C.O=C1C=C(O)C(=O)N1 -> C=CC(C)OC1=CC(=O)NC1=O | 46.2 ± 0.8 | -11.4 ± 0.8
C=CC=C.O=C1C=C(O)C(=O)N1 -> C/C=C\CN1C(=O)C=C(O)C1=O | 47.1 ± 0.8 | -20.2 ± 0.8
C=CC=C.O=C1C=C(O)C(=O)N1 -> C=CCCN1C(=O)C=C(O)C1=O | 62.2 ± 0.8 | -19.7 ± 0.8
C#CC(Cl)CC.FCC1C=CC1 -> CC[C@H](Cl)/C=C/[C@H]1C=C(CF)C1 | 34.5 ± 0.8 | -41.5 ± 0.8
C#CC(Cl)CC.FCC1C=CC1 -> CC[C@H](Cl)/C=C/[C@@H]1C=C[C@H]1CF | 34.5 ± 0.8 | -41.0 ± 0.8
C#CC(Cl)CC.FCC1C=CC1 -> C#C[C@H](Cl)[C@H](C)[C@@H]1C[C@H](CF)C1 | 84.5 ± 0.9 | -29.1 ± 0.8